Calculated reaction energies (gas phase, no zero-point energy; reactants and products apart; ±0.7 kcal/mol)

product, reaction energy (kcal/mol)

From CN(C=O)C=O.CN(O)C(=N)F
CN(OC(O)N(C)C=O)C(=N)F	-7.2  (addition)
CNC(=N)F.O=CN(C=O)CO	-41.3


From C/C(F)=C(\C(C)O)N(O)Cl
C/C(F)=C(/N=O)C(C)O.Cl	-7.5  (loss of hydrogen chloride)
C[C@@H](O)/C(=N\O)[C@@](C)(F)Cl	-40.7  ([1,3] shift of a group)
C=C(F)/C(=C/C)N(O)Cl.O	10.8  (loss of water)
C=C/C(=C(\C)F)N(O)Cl.O	12.9  (loss of water)
C/C(F)=C/N(O)Cl.CC=O	13.2  (loss of acetaldehyde)


From CSC(=O)C(C)B(C)N
CC=C=O.CSB(C)N	21.9
CS/C(O)=C(\C)[B-](C)=[NH2+]	16.4  ([1,3] hydrogen shift)
COC(=S)C(C)B(C)N	13.3  ([1,3] shift of a group)
CS[C@@]1(O)NB(C)[C@H]1C	29.6
CB(N)C(C)=C=O.CS	25.5  (loss of methanethiol)
CS[C@@]1(O)NB(C)[C@@H]1C	28.9
CB=N.CCC(=O)SC	32.3